Easiest reactions found, calculated (gas phase, electronic energies; products apart; ±0.7 kcal/mol)

{"reactant": "CC/C(O)=C(\\C)C(C)(F)F", "reactions_kcal_mol": [{"product": "CCC(=O)/C(C)=C(\\C)F.F", "barrier": 27.5, "reaction_energy": 8.9, "type": "loss of hydrogen fluoride"}, {"product": "CCC(O)(F)/C(C)=C(\\C)F", "barrier": 60.1, "reaction_energy": 3.0, "type": "[1,3] shift of a group"}, {"product": "CCC(=O)C(C)C(C)(F)F", "barrier": 61.0, "reaction_energy": -11.8, "type": "[1,3] hydrogen shift"}, {"product": "C.CCC(=O)C(C)=C(F)F", "barrier": 73.4, "reaction_energy": 17.5, "type": "loss of methane"}, {"product": "CC=C=C(C)C(C)(F)F.O", "barrier": 85.7, "reaction_energy": 26.9, "type": "loss of water"}]}